[1,3] shift of a group: 15 computed examples (gas phase, no zero-point energy; closed-shell steps only)

barrier, reaction energy in eV
C/C=C1\O[C@@]1(C)[C@@H](C)Cl>>C[C@@H](Cl)[C@]1(C)C(=O)[C@@H]1C  1.22 ± 0.09  -0.14 ± 0.03
C=CCOC(=O)CB(O)O>>C=CCOC(=C)OB(O)O  1.50 ± 0.03  0.25 ± 0.03
CC(=O)CCC#[N+][B-](F)(F)F>>CC(=O)CC/C(F)=N/B(F)F  1.76 ± 0.03  0.82 ± 0.03
C=NC(C)=C=C=O>>C=NC(=O)C#CC  1.99 ± 0.02  -0.12 ± 0.02
FC#CC1=C(Br)OCC1>>O=C(Br)C1(C#CF)CC1  2.12 ± 0.09  -0.12 ± 0.03
C/C(CN)=C(\C)C(C)S>>C/C=C(/C)C(C)(S)CN  2.15 ± 0.03  0.10 ± 0.03
C=C(C)/C=C/CCl>>C=CC(Cl)C(=C)C  2.17 ± 0.02  0.21 ± 0.02
C=C/C=C/CCl>>C=CC(Cl)C=C  2.21 ± 0.09  0.22 ± 0.02
CCC#CCC=S>>C=C=C(C=S)CC  2.31 ± 0.02  -0.27 ± 0.02
CNOCC(C#CBr)OC>>CNOCC=C=C(Br)OC  2.58 ± 0.03  -0.30 ± 0.03
CSCSC(C)=C(C)C>>CSCC(C)(C)C(C)=S  2.83 ± 0.09  -0.07 ± 0.03
C=CC(=C)B(O)O>>C=C=CCB(O)O  3.20 ± 0.02  0.54 ± 0.02
C=C/C=C/C(F)(F)F>>C=CC(F)C=C(F)F  3.31 ± 0.02  0.91 ± 0.02
C=C/C=C/SC>>C=CC(C)C=S  3.37 ± 0.09  0.16 ± 0.02
C=C(C#N)/C=C/SC>>C=C(C#N)C(C)C=S  3.40 ± 0.09  0.11 ± 0.02